Loss of acetylene, calculated (gas phase, no zero-point energy; products apart; closed-shell steps only; machine-learned potential)

barrier, reaction energy in eV
C=COC(=S)C(C)(C)C(=C)C | C#C.C=C(C)C(C)(C)C(=O)S | 2.53 ± 0.03 | +1.10 ± 0.03
C=CCC#CSC(=C)CC | C#C.C=C=CSC(=C)CC | 3.10 ± 0.03 | +1.72 ± 0.03
C#CC(O)(CO)C(C)C | C#C.CC(C)C(=O)CO | 3.28 ± 0.02 | +0.51 ± 0.02
C#CC(/C=C/C)CCC | C#C.CC=C=CCCC | 4.81 ± 0.09 | +1.65 ± 0.02